Loss of ammonia, calculated (electronic energies, gas phase; products apart; closed-shell steps only; machine-learned potential, ±3 kJ/mol)

(barrier, reaction energy; kJ/mol)
C=CN(C)C(C)(N)NC>>C=CN(C)/C(C)=N\C.N  256  41
NBS/C(O)=C\NN>>N.N=CC(=O)SBN  248  -119
C=C=CCC(C)(N)CC>>C=C=CC/C(C)=C\C.N  333  65
C=C[C@@H](OC)[C@H](N)F>>C=C/C(=C\F)OC.N  324  91
CN[C@@H](CN)[C@@H](C)PC>>C/N=C(/C)C(C)PC.N  400  28
CN[C@@H](N)C[C@H](C)C=C=N>>C/N=C/CC(C)C=C=N.N  242  40